[1,5] hydrogen shift, calculated (gas phase, no zero-point energy; closed-shell steps only)

(barrier, reaction energy; kcal/mol)
C=C(NN)[C@@H](O)[C@H]([SiH3])S>>C/C(=[NH+]\N)[C@@H](O)[C@H]([SiH3])[S-]  22.0 ± 0.6  16.9 ± 0.6
ONC1SSC=CC1=S>>[O-]NC1SSC=CC1=[SH+]  25.9 ± 0.7  25.3 ± 2.1
O=CC#C/C=C/OCCl>>O=C=C=C=CCOCCl  62.4 ± 0.6  7.0 ± 0.6
C=N/C(C=O)=C1\NC1Cl>>C/N=C(\C=O)C1=NC1Cl  70.3 ± 0.6  1.0 ± 0.6
CC1=C(C#CF)NC1>>CC1=CNC1=C=CF  71.5 ± 0.6  -9.8 ± 0.6
CC1CC(F)=C/C1=N\O>>CC1C=C(F)C=C1NO  89.5 ± 0.7  16.1 ± 0.6